Loss of formic acid, calculated barrier and reaction energy (gas phase, electronic energies; products apart; closed-shell steps only; from a machine-learned potential, ±0.6 kcal/mol)

(barrier, reaction energy; kcal/mol)
CCC(=S)NOCO → CCC(=N)S.O=CO: 35.8, -36.2
CC(Cl)SC(O)O → CC(S)Cl.O=CO: 36.0, -1.0
CC/C(=N/OC(=O)O)C(C)P → CCC1=NOPC1C.O=CO: 73.0, -2.3
COC(O)OC(=N)N → CNC(N)=O.O=CO: 75.1, -19.6
CC/C(=N/OC(=O)O)C(C)P → CC/C(N=O)=C(/C)P.O=CO: 77.8, 37.8